Computed activation energies (gas phase, no zero-point energy; relative to separate molecules; closed-shell steps only; from a machine-learned potential)

Start: C=C(C)C1CO1.c1ccoc1

| product | barrier (kJ/mol) |
|---|---|
| C=C(C[C@H]1CC=CO1)[C@@H]1CO1 | 165 ± 2 |
| C=C(C[C@H]1CC=CO1)[C@H]1CO1 | 169 ± 2 |
| C/C(CC1CC=CO1)=C1/CO1 | 191 ± 2 |
| C=C(C[C@H]1C=COC1)[C@H]1CO1 | 196 ± 2 |
| C=C(C[C@H]1C=COC1)[C@@H]1CO1 | 201 ± 2 |
| C/C(CC1C=COC1)=C1/CO1 | 217 ± 2 |
| C/C(CC1C=COC1)=C1\CO1 | 226 ± 2 |
| C=C(C)[C@]1([C@@H]2C=CCO2)CO1 | 260 ± 2 |


Start: BO.O=[N+]([O-])C1CO1

| product | barrier (kJ/mol) |
|---|---|
| [O-][NH+](OBO)C1CO1 | 103 ± 2 |
| CC(OBO)[N+](=O)[O-] | 160 ± 3 |
| B[O-].O=[N+](O)C1CO1 | 187 ± 2 |
| COC(BO)[N+](=O)[O-] | 193 ± 2 |
| O=NC1CO1.OBO | 196 ± 3 |
| BO[N+]([O-])(O)C1CO1 | 206 ± 2 |
| BOC1CO1.O=NO | 250 ± 3 |


Start: CC/C=N/SC.N/C(=C/F)CO

| product | barrier (kJ/mol) |
|---|---|
| CC[C@H](NSC)[C@@H](F)C(=N)CO | 101 ± 4 |


Start: CSC1CO1.c1c[nH]cn1

| product | barrier (kJ/mol) |
|---|---|
| CS[C@H](CO)[C@@H]1C=NC=N1 | 130 ± 3 |
| C1=NCN[C@H]1CS[C@H]1CO1 | 264 ± 3 |
| C1=N[C@H](CS[C@@H]2CO2)NC1 | 267 ± 3 |
| CS[C@]1([C@H]2N=CCN2)CO1 | 270 ± 3 |
| CS[C@]1([C@@H]2C=NCN2)CO1 | 274 ± 3 |
| CS[C@H]1O[C@@H]1[C@@H]1C=NCN1 | 282 ± 3 |


Start: C=C/C=C/OC.FC1CO1

| product | barrier (kJ/mol) |
|---|---|
| C/C=C\[C@H](OC)[C@@H]1O[C@@H]1F | 220 ± 3 |


Start: C1O[C@H]1[C@@H]1CO1

| product | barrier (kJ/mol) |
|---|---|
| O=CCC1CO1 | 241 ± 8 |
| CC(=O)C1CO1 | 263 ± 8 |
| OC/C=C1/CO1 | 319 ± 1 |
| OCC1[C@H]2O[C@H]12 | 355 ± 1 |
| OC[C@H]1[C@@H]2O[C@H]12 | 355 ± 1 |


Start: C#N.ClCC1CO1

| product | barrier (kJ/mol) |
|---|---|
| N#CC(CO)CCl | 236 ± 2 |
| N#CCC(O)CCl | 246 ± 2 |
| Cl/C=N\CC1CO1 | 270 ± 2 |


Start: BO.ClC1CO1

| product | barrier (kJ/mol) |
|---|---|
| OBOCCCl | 162 ± 2 |
| CC(Cl)OBO | 164 ± 2 |
| COC(Cl)BO | 198 ± 2 |
| C=O.OBCCl | 201 ± 2 |